Easiest computed reactions found for C=CCCO, by partner (gas phase, electronic energies; relative to separate molecules; closed-shell steps only)

| partner | products | barrier (kJ/mol) | reaction energy (kJ/mol) |
|---|---|---|---|
| formonitrile oxide | OCCC1CC=NO1 | 55 ± 3 | -197 ± 2 |
| cyclopentadiene | OCC[C@H]1C[C@H]2C=C[C@@H]1C2 | 85 ± 2 | -111 ± 2 |
| hydrazoic acid | OCCC1CN=NN1 | 92 ± 2 | -103 ± 2 |
| vinyl alcohol | CC(CC=O)CCO | 124 ± 1 | -133 ± 1 |
| hydrogen chloride | CC(Cl)CCO | 147 ± 2 | -89 ± 2 |
| phenol | OCC[C@H]1C[C@@H]2C=C[C@H]1C=C2O | 156 ± 2 | 12 ± 2 |
| hydrogen cyanide | N=CC/C=C/CO | 156 ± 2 | -34 ± 2 |
| N,N-dimethylvinylamine | CN(C)CCC/C=C\CO | 161 ± 3 | -77 ± 3 |
| dimethylamine | CN(C)CCCCO | 193 ± 2 | -93 ± 2 |
| ammonia | CC(N)CCO | 231 ± 2 | -69 ± 2 |